Retro-[2+2] cycloaddition, calculated (gas phase, no zero-point energy; products apart; closed-shell steps only; machine-learned potential)

(barrier, reaction energy; kcal/mol)
C#CC(=O)[C@@]1(C)C[C@@H](O)C1 | C#CC(=O)C(=C)C.C=CO | 56.9 ± 2.0 | 17.6 ± 0.4
CC#CC1CC=N1 | C#N.C=CC#CC | 39.4 ± 2.1 | -2.8 ± 0.5
NC[C@H]1O[C@](F)(CO)P1 | NCC=P.O=C(F)CO | 55.2 ± 0.6 | 1.2 ± 0.6
Br/C=C1\CCO1 | C=C=CBr.C=O | 81.8 ± 0.6 | 27.3 ± 0.4
CCC[C@H]1OC[C@]1(C)Br | C=C(C)Br.CCCC=O | 67.6 ± 0.6 | 6.6 ± 0.6
CC1=COC12CC2 | C#CC.O=C1CC1 | 78.3 ± 0.4 | 23.8 ± 0.3
CO[C@H](Cl)N1C[C@H](C)O1 | C=NC(Cl)OC.CC=O | 46.2 ± 2.1 | -23.3 ± 0.6
CC[C@]12SCN1[C@@]2(C)C#N | C=S.CCC1=NC1(C)C#N | 52.2 ± 0.7 | 25.0 ± 0.7
CS[C@H]1S[C@@H](F)[C@H]1C(N)=O | CS/C=C\C(N)=O.FC=S | 53.6 ± 2.2 | 21.3 ± 0.7
NC[C@H]1O[C@](F)(CO)P1 | NCC=O.OCC(F)=P | 55.5 ± 0.6 | 20.4 ± 0.6
C=CCOC(=O)CC1CCC1 | C=C.C=CCOC(=O)CC=C | 69.2 ± 2.0 | 23.6 ± 0.5
CS[C@H]1S[C@@H](F)[C@H]1C(N)=O | CSC=S.NC(=O)/C=C\F | 53.4 ± 0.7 | 15.9 ± 0.7